Calculated barriers for different R in [R]NC(=O)NC(F)(F)F (gas phase, electronic energies; products apart; closed-shell steps only; lowest routes found; from a machine-learned potential, ±3 kJ/mol)

R = hydroxy: O=C(NO)NC(F)(F)F → NC(F)(F)F.O=C=NO

| R | barrier (kJ/mol) | reaction energy (kJ/mol) |
|---|---|---|
| 4-methylphenyl | 205 | 63 |
| fluoro | 215 | 127 |
| trifluoromethoxy | 215 | 120 |
| hydroxy | 218 | 111 |
| H | 230 | 68 |